Isomers, calculated energies in eV (electronic energies, gas phase; best shapes found; ±0.03 eV)

| isomer | energy |
|---|---|
| O=c1occc(Cl)c1O | 0.00 |
| O=C1OC=CC(Cl)C1=O | 0.68 |
| O=C/C=C\C(=O)C(=O)Cl | 1.02 |
| O=C/C=C(/Cl)C(=O)C=O | 1.46 |